Calculated relative energies of isomers, kcal/mol (electronic energies, gas phase; best shapes found; ±0.6 kcal/mol)

isomer,energy
C/C(=C\C(N)=O)CF,0
C[C@H]1[C@@H](F)[C@@H]1C(N)=O,7
C[C@H]1[C@@H](F)[C@@H]1C(=N)O,20
C[C@@H]1/C(=C(/N)O)[C@@H]1F,42

isomer,energy
COCCCC=O,0
COC(C)/C=C\O,4
COCC/C=C\O,10
CO[C@H]1C[C@@H]1CO,19

isomer,energy
C=CC(=C)[N+](=O)OC(C)(C)C,0
CC(C)(C)O[N+](=O)C1=CCC1,5
CC(C)(C)O[N+]1=C=CCCO1,32

isomer,energy
O=C(Cl)C1=C([BH2-]C#[O+])C1,0
O=C(Cl)C(=O)[C@]12B[C@H]1C2,0
OC1=C2C=C2[BH2-][O+]=C1Cl,13
B=C=C(C)C(=O)C(=O)Cl,19
BC1=C(C(=O)C(=O)Cl)C1,24
O=C(Cl)C1=[O+][BH2-]C2=C1C2,27